Loss of fluoromethane: 8 computed examples (electronic energies, gas phase; closed-shell steps only; ±0.7 kcal/mol)

(barrier; kcal/mol)
- COC1(F)CC1=C=O → CF.O=C=C1CC1=O: 81.8
- CCC(N)(CF)C1=CCC1 → CCC(=N)C1=CCC1.CF: 97.1
- C=C(B(C)N)C(N)(CF)CS → C=C(B(C)N)C(=N)CS.CF: 94.4
- CCN(C)C(C)(F)CCl → CC/N=C(/C)CCl.CF: 88.1
- BCC(C)(CF)/C(=C/O)CC → B/C=C(C)/C(=C/O)CC.CF: 95.8
- CNC(F)(C=O)C(C)C → CC(C)C(=N)C=O.CF: 91.2
- COC1(F)CCOC1 → CF.O=C1CCOC1: 79.7
- C=CCC(CC)OCF → C=CCC(=O)CC.CF: 89.5